Calculated reaction energies (gas phase, no zero-point energy; reactants and products apart; closed-shell steps only; machine-learned potential)

Reactions of C=C(C)[C@@]1(C)C(SC)=C[C@H]1Br

| product | reaction energy (kcal/mol) |
|---|---|
| C=C(C)/C(C)=C(\C=C\Br)SC | -2.6 ± 0.8 |
| C=C=C.CSC1=C(C)C(Br)C1 | 36.9 ± 0.8 |

---

Reactions of CC1(CNC(=O)O)CN1

| product | reaction energy (kcal/mol) |
|---|---|
| CC1(CN)CN1.O=C=O | 6.2 ± 0.6 |
| CC1(CN=C=O)CN1.O | 24.1 ± 0.6 |
| C/N=C(\C)CNC(=O)O | -8.9 ± 0.6 |
| C=C(CN)CNC(=O)O | -5.6 ± 0.6 |
| C[C@@]12CNC(O)(O)[C@@H]1N2 | 17.9 ± 0.6 |
| CC1=[NH+]CC([O-])(O)NC1 | 36.0 ± 0.6 |

---

Reactions of C=CC(ON)C(C)=O

| product | reaction energy (kcal/mol) |
|---|---|
| C/C=C/C(C)=O.N=O | 19.9 ± 0.6 |
| C=CC=O.CC(N)=O | -43.7 ± 0.6 |
| C=CC(ON)C(=C)O | 13.1 ± 0.6 |

---

Reactions of [BH3-][OH+]CC1CC1

| product | reaction energy (kcal/mol) |
|---|---|
| BOCC1CC1.[H][H] | -11.7 ± 0.4 |
| BO.CC1CC1 | -34.4 ± 0.4 |
| C=C1CC1.[BH3-][OH2+] | 29.1 ± 0.4 |
| [BH2-]1[OH+]C1C1CC1.[H][H] | 21.9 ± 0.4 |

---

Reactions of C=NCC=C=O.Cc1ccc(O)o1

| product | reaction energy (kcal/mol) |
|---|---|
| C[C@@H]1OC(O)=C[C@H]1C/N=C/C=C=O | -20.1 ± 0.9 |

---

Reactions of C/C(S)=C/CO.ClN=C1CC1

| product | reaction energy (kcal/mol) |
|---|---|
| CC(=S)C(CO)C1(NCl)CC1 | -30.9 ± 0.8 |
| C[C@@H](S)[C@H](CO)N(Cl)C1=CC1 | 6.2 ± 0.8 |

---

Reactions of C=CCCSS.O=CNC(=O)F

| product | reaction energy (kcal/mol) |
|---|---|
| C=CCCSS.O=C(F)/N=C/O | 12.8 ± 0.8 |
| C=CCCSSC(O)NC(=O)F | -6.1 ± 0.8 |
| O=CNC(O)(F)C/C=C/CSS | -8.0 ± 0.8 |
| CC(CCSS)O/C=N\C(=O)F | -1.8 ± 0.8 |
| O=C(F)NCOC/C=C/CSS | 0.3 ± 0.8 |
| O=C(F)/N=C\OCCCCSS | 1.2 ± 0.8 |
| O=C/N=C(/F)OCCCCSS | 10.3 ± 0.8 |
| O=CC(CCSS)CNC(=O)F | -18.6 ± 0.8 |

---

Reactions of OCC(F)(Cl)CCCl

| product | reaction energy (kcal/mol) |
|---|---|
| Cl.OC/C(F)=C/CCl | 21.8 ± 0.6 |
| Cl.O/C=C(\F)CCCl | 17.9 ± 0.6 |
| F.OC/C(Cl)=C\CCl | 18.5 ± 0.6 |
| C=CC(F)(Cl)CO.Cl | 20.1 ± 0.6 |
| OC(F)(CCl)CCCl | -8.5 ± 0.6 |
| F.O/C=C(/Cl)CCCl | 13.4 ± 0.6 |
| F.O/C=C(\Cl)CCCl | 12.8 ± 0.6 |